[1,5] shift of a group, calculated reaction energy and barrier (gas phase, no zero-point energy; closed-shell steps only)

reaction energy, barrier in eV
- C/N=C(C)/N=N/CC=S → C=N/N=C(/C)N(C)C=S: -0.81 ± 0.03, 2.01 ± 0.09
- NC1CN2C=CC(F)=C12 → N[C@H]1C[C@]12N=CC=C2F: -0.26 ± 0.03, 1.40 ± 0.03
- C=N/C=C(/C)CO → C=C(C)/C=N\CO: 0.07 ± 0.02, 2.10 ± 0.02
- NC1CN2C=CC(F)=C12 → N[C@H]1C[C@@]12N=CC=C2F: -0.29 ± 0.03, 1.29 ± 0.03
- CC/N=C(\C#CO)C(P)=C=S → C=NC(=C=C(C)O)C(P)=C=S: -0.31 ± 0.03, 2.96 ± 0.04
- O=C1C(F)=NCC1F → C=N/C(F)=C1/OC1F: 2.16 ± 0.02, 3.59 ± 0.02
- CC1=CCN(S)C=C1S → CC1=C(S)C=NCC1S: -0.60 ± 0.03, 1.30 ± 0.03
- CC#CN(O)C1=NC1 → C=C1N=C(C)[C]N1O: -1.76 ± 0.02, 1.53 ± 0.02
- C=N/C(=C/CS)CC → C=C/C(CC)=N\CS: -0.06 ± 0.02, 2.53 ± 0.09
- C=C/N=C(C)\C(F)=C/N → CC(=C=CN)/N=C\CF: 0.80 ± 0.03, 3.10 ± 0.03
- C=N/C(C=O)=C1\NC1Cl → O=CC1=NCN/C1=C\Cl: -1.90 ± 0.03, 1.71 ± 0.09
- C#CCc1ccccc1 → C#CC1C=CC(=C)C=C1: 1.24 ± 0.02, 4.49 ± 0.02